Lowest calculated barriers found (gas phase, electronic energies; reactants and products apart; closed-shell steps only; from a machine-learned potential)

reaction, barrier, reaction energy (kcal/mol)
C#CC#CC=S.CC(C)C1CC1>>C#CC(=C=CS)CC(C)C1CC1  59 ± 1  -20 ± 1
CON1COC1Br>>C=NOC.O=CBr  39 ± 1  -10 ± 1
CON1COC1Br>>C=O.CO/N=C\Br  47 ± 1  -1 ± 1
CON1COC1Br>>C=O.CO/N=C/Br  55 ± 1  2 ± 1
OB1OCC2N=C12>>[C-]#[N+]C1COB1O  16 ± 1  -16 ± 1
OB1OCC2N=C12>>OB1OCC2[C]N12  22 ± 1  7 ± 1
OP1COC=C1S>>OP1CO[C@H]2S[C@H]21  50 ± 1  1 ± 1
OP1COC=C1S>>O.Sc1cocp1  58 ± 1  17 ± 1
OP1COC=C1S>>CO/C=C(/S)P=O  71 ± 1  15 ± 1
OP1COC=C1S>>OP1=COCC=1S  98 ± 2  43 ± 1
CC1=C(N)C(S)CC=C1>>CC1=CC(S)CC=C1N  37 ± 1  3 ± 1
CC1=C(N)C(S)CC=C1>>CC1=CCCC(S)=C1N  45 ± 1  -1 ± 1
CC1=C(N)C(S)CC=C1>>C=C/C=C(C)\C(N)=C\S  49 ± 1  19 ± 1
CC1=C(N)C(S)CC=C1>>CC1=CC=CC([S-])C1=[NH2+].[H][H]  58 ± 1  44 ± 1
CC1=C(N)C(S)CC=C1>>C=CC/C(C)=C(/N)C=S  66 ± 1  21 ± 1
CC1=C(N)C(S)CC=C1>>CC1=C[C@H]2C[C@@]2(S)[C@@H]1N  70 ± 1  16 ± 1
CC1=C(N)C(S)CC=C1>>CC1=CCCC(S)C1=N  73 ± 1  -3 ± 1
CC#CC(C)C.FC(F)=S>>CC(C)=C=C(C)C(F)(F)S  24 ± 1  -21 ± 1
CC#CC(C)C.FC(F)=S>>C=C=C(SC(F)F)C(C)C  33 ± 1  -14 ± 1
CC#CC(C)C.FC(F)=S>>CC(C)C#CCC(F)(F)S  64 ± 1  -20 ± 1